[R]C(C=C)OC=C ([1,4] hydrogen shift): calculated barriers against R (gas phase, electronic energies; closed-shell steps only; lowest routes found; from a machine-learned potential)

R = ethyl: C=COC(C=C)CC → C=C[C-](CC)/[O+]=C\C

barrier, kJ/mol
C=COC(C=C)CC#N → C=C[C-](CC#N)/[O+]=C\C: 233 ± 3
C=COC(C=C)COC → C=C[C-](COC)/[O+]=C\C: 236 ± 2
C=COC([SiH3])C=C → C=C[C-]([SiH3])/[O+]=C\C: 224 ± 2
C=COC(C=C)CC → C=C[C-](CC)/[O+]=C\C: 232 ± 2
C=COC(C=C)c1ccc(Cl)cc1 → C=C[C-](/[O+]=C\C)c1ccc(Cl)cc1: 225 ± 4
C=COC(C=C)c1ccncc1 → C=C[C-](/[O+]=C\C)c1ccncc1: 212 ± 4
C=COC(C=C)P(C)C → C=C[C-](/[O+]=C\C)P(C)C: 223 ± 3
C=COC(C=C)CF → C=C[C-](CF)/[O+]=C\C: 234 ± 2
C=CCOC=C → C=C[CH-]/[O+]=C\C: 233 ± 1
C=COC(C=C)C(F)(F)F → C=C[C-](/[O+]=C\C)C(F)(F)F: 223 ± 3